Isomers by computed energy, kJ/mol (gas phase, no zero-point energy; best shapes found; ±3 kJ/mol)

| isomer | energy |
|---|---|
| CCC/C(=N/C=O)NC=S | 0 |
| CC/C=C(/NC=O)NC=S | 10 |
| CC/C=C(\N=C\S)NC=O | 49 |
| CC/C=C1\NC(S)N1C=O | 107 |
| CC/C=C(/N=C\[O-])[NH2+]C=S | 228 |

| isomer | energy |
|---|---|
| CCN1CNC=CC1=O | 0 |
| C=N/C=C\C(O)=N\CC | 100 |
| CC[NH+]1CN=CC=C1[O-] | 104 |
| CCN1C=[NH+]CC=C1[O-] | 106 |
| C/C=[N+]1\CNCC=C1[O-] | 160 |
| CCN1CNC=C=C1O | 235 |
| CCN1CN2C=CC21O | 256 |

| isomer | energy |
|---|---|
| CCC1CN=C(C)C1=C=N | 0 |
| C=N/C(C)=C\C(C#N)CC | 0 |
| C=N/C(C)=C1/C(=N)C1CC | 188 |
| C=NC(=C)C1=C(N)C1CC | 200 |

| isomer | energy |
|---|---|
| C=[NH+][SiH]([S-])C=C=O | 0 |
| O=C=C[SiH]1CNS1 | 89 |
| OC#C[SiH]1CNS1 | 224 |

| isomer | energy |
|---|---|
| COC(=O)N=C=CC=N | 0 |
| COC(=O)NC#CC=N | 29 |
| COC(=O)N=C=C=CN | 35 |
| COC(N)C#CN=C=O | 86 |

| isomer | energy |
|---|---|
| C=CO/C(CS)=N/C#N | 0 |
| N#CN1CC(O)/C1=C\S | 62 |
| N=C1SC[C@]23O[C@H]2CN13 | 101 |
| N#CN1C[C@@H]2O[C@@]21CS | 123 |
| N=C=NCC1O/C1=C\S | 133 |